Easiest computed reactions found for N#Cc1ccc(N)cc1, by partner (gas phase, electronic energies; relative to separate molecules; closed-shell steps only; ±0.8 kcal/mol)

| partner | products | barrier (kcal/mol) | reaction energy (kcal/mol) |
|---|---|---|---|
| hydrogen chloride | N=C(Cl)c1ccc(N)cc1 | 32.6 | -4.3 |
| dimethylborane | CB(C)[C@]1(C#N)C=C[C@@H](N)C=C1 | 36.0 | 8.8 |
| methanethiol | CSC(=N)c1ccc(N)cc1 | 48.7 | -9.7 |
| hydrazine | N=C(NN)c1ccc(N)cc1 | 50.8 | -15.9 |